Calculated barriers (gas phase, electronic energies; relative to separate molecules; ±0.7 kcal/mol)

{"reactant": "O=C=CBr.Oc1ccccc1", "reactions_kcal_mol": [{"product": "O=C1C=CC=CC1/C(O)=C/Br", "barrier": 15.8, "type": "addition"}, {"product": "O/C(=C\\Br)Oc1ccccc1", "barrier": 33.1, "type": "addition"}, {"product": "O=C(CBr)Oc1ccccc1", "barrier": 33.4, "type": "addition"}, {"product": "O=C1[C@H]2C=C[C@](O)(C=C2)[C@@H]1Br", "barrier": 36.2, "type": "[4+2] cycloaddition"}, {"product": "O=C1[C@@H]2C=C[C@@H](C=C2O)[C@H]1Br", "barrier": 41.3, "type": "[4+2] cycloaddition"}, {"product": "O=C1[C@@H]2C=C[C@@H](C(O)=C2)[C@H]1Br", "barrier": 41.5, "type": "[4+2] cycloaddition"}]}

{"reactant": "COCC=C=O.Oc1ccccc1", "reactions_kcal_mol": [{"product": "COC/C=C1\\O[C@@H]2C=C[C@H]1C=C2O", "barrier": 42.4, "type": "[4+2] cycloaddition"}, {"product": "COC[C@@H]1C(=O)[C@H]2C=C[C@@H]1C=C2O", "barrier": 45.4, "type": "[4+2] cycloaddition"}, {"product": "CO/C=C/C(=O)C1C=CC=C(O)C1", "barrier": 57.0, "type": "addition"}, {"product": "COCC#COC1(O)C=CC=CC1", "barrier": 61.6, "type": "addition"}]}

{"reactant": "C=P.CN(C)C=C=O", "reactions_kcal_mol": [{"product": "CP[N+](C)(C)C#C[O-]", "barrier": 16.3, "type": "addition"}, {"product": "CPOC#CN(C)C", "barrier": 27.0, "type": "addition"}]}